Calculated relative energies of isomers, kJ/mol (electronic energies, gas phase; best shapes found)

CC[C@H](S)CC(=N)N[C@H](O)F < CC[C@H](S)/C=C(\N)N[C@H](O)F < CC[C@H](S)/C=C(\[NH3+])[N-][C@H](O)F
0, 26 ± 3, 165 ± 3

---

N#CCC1=CCCCO1 < N#CC/C=C/CCC=O < N#CC/C=C\CCC=O < C=COC(C=C)CC#N < C=COC(C=C)C=C=N < C=C=NC/C=C\OC=C < C=C=NC/C=C/OC=C < C=CC1C=C=NCCO1 < C=C[C-](CC#N)/[O+]=C\C
0, 34 ± 3, 39 ± 3, 105 ± 3, 218 ± 3, 232 ± 3, 235 ± 3, 243 ± 3, 274 ± 3

---

CC(=O)C[C@H](/C=C/[C@@H]1CO1)CC=O < C=COC(=C\CO)/C=C/CC(C)=O < C=CO[C@H](/C=C/CC(C)=O)[C@@H]1CO1
0, 12 ± 2, 79 ± 2

---

N=NC(=N)N=O < O/N=C1/N=NN1 < O=NC1=NNN1 < [O-]/N=C1\NN=[NH+]1
0, 2 ± 9, 74 ± 9, 82 ± 9